Calculated reactions (gas phase, no zero-point energy; relative to separate molecules; ±2 kJ/mol)

Br.O=C(O)CC1CC1

| product | barrier (kJ/mol) | kind |
|---|---|---|
| OC(O)(Br)CC1CC1 | 78 | addition |
| O.O=C(Br)CC1CC1 | 110 |  |

CP1CO[Si]1(C)N

| product | barrier (kJ/mol) | kind |
|---|---|---|
| C=PC.C[Si](N)=O | 142 | retro-[2+2] cycloaddition |
| C/P=[Si](/C)N.C=O | 256 | retro-[2+2] cycloaddition |
| C=[Si](N)P(C)CO | 295 |  |

CCCC(=O)O.S

| product | barrier (kJ/mol) | kind |
|---|---|---|
| CCCC(=O)S.O | 191 |  |
| CCCC=O.OS | 432 |  |

O=C(O)Cc1ccccc1.c1ccoc1

| product | barrier (kJ/mol) | kind |
|---|---|---|
| O=C(O)CC1=C[C@H]2C=C[C@@H]1[C@@H]1OC=C[C@H]21 | 172 | [4+2] cycloaddition |